Ring closure (ring of 5), calculated reaction energy (electronic energies, gas phase; closed-shell steps only)

reaction energy in kJ/mol
O=C=C(COC(F)(F)F)c1cccs1>>O=C1C(COC(F)(F)F)=C2C=CC1S2  +292 ± 4
CC(=O)NC(C)=C=O>>Cc1[nH+]c(C)c([O-])o1  -5 ± 3
CC1=CCCC(C)(N)C1=S>>CC1=C([S-])[C@]2(C)CC[C@H]1[NH2+]2  +109 ± 3
CC(=C=O)c1cccs1>>CC1=C2C=CC(S2)C1=O  +284 ± 3
CC(=O)C1CC1=C=S>>CC1=[O+]C([S-])=C2CC12  +120 ± 2
C=C=N/C(C)=C\OC>>COC1CC#[N+][C-]1C  +173 ± 9
O=CC(=O)C(=O)c1ccncc1>>O=C1C2=CC=[N+]=CC2O/C1=C\[O-]  +200 ± 9
CCC1C/C1=C(/C)C=C=N>>CC[C@H]1C[C@@]12N[C]C=C2C  +3 ± 3
O=C=C(C[SiH3])c1cccs1>>O=C1C(C[SiH3])=C2C=CC1S2  +270 ± 3